Calculated reactions, lowest barriers found (electronic energies, gas phase; relative to separate molecules; products apart, ions in contact; closed-shell steps only; from a machine-learned potential)

Start: C=C(OC)C(C)(O)CC
1. C=C(CC)C(=C)OC.O; Ea = 69.7 ± 0.4 kcal/mol   reaction energy 13.8 ± 0.4 kcal/mol
2. CCC(=O)C(C)(O)CC; Ea = 76.3 ± 0.4 kcal/mol   reaction energy -23.9 ± 0.4 kcal/mol
3. C=C(OC)C(C)=O.CC; Ea = 86.2 ± 0.4 kcal/mol   reaction energy 10.4 ± 0.4 kcal/mol
4. C.C=C(OC)C(=O)CC; Ea = 86.6 ± 0.4 kcal/mol   reaction energy 8.1 ± 0.4 kcal/mol


Start: CC(C)CC(Cl)C(N)=O
1. CC(C)CC(Cl)C(=N)O; Ea = 50.2 ± 0.6 kcal/mol   reaction energy 10.5 ± 0.6 kcal/mol
2. CC(C)/C=C/C(N)=O.Cl; Ea = 52.9 ± 0.6 kcal/mol   reaction energy 15.0 ± 0.6 kcal/mol
3. CC(C)C(Cl)CC(N)=O; Ea = 61.2 ± 0.7 kcal/mol   reaction energy -3.2 ± 0.6 kcal/mol
4. CC(C)C/C(Cl)=C(/N)O; Ea = 64.1 ± 0.6 kcal/mol   reaction energy 20.6 ± 0.6 kcal/mol
5. CC(C)CC(Cl)=C=O.N; Ea = 78.5 ± 0.6 kcal/mol   reaction energy 43.0 ± 0.6 kcal/mol
6. CC(C)CCCl.N=C=O; Ea = 89.4 ± 0.6 kcal/mol   reaction energy 14.9 ± 0.6 kcal/mol


Start: C=CC1NN1
1. C=C[CH-][NH+]=N; Ea = 40.4 ± 0.3 kcal/mol   reaction energy -1.9 ± 0.4 kcal/mol
2. C[C@H]1[C@H]2NN12; Ea = 58.5 ± 0.3 kcal/mol   reaction energy 17.1 ± 0.3 kcal/mol


Start: C=C/C(C#CO)=N\C
1. C=CC(=C=C=O)NC; Ea = 30.1 ± 0.6 kcal/mol   reaction energy -29.5 ± 0.6 kcal/mol
2. C=N/C(C#CO)=C\C; Ea = 37.3 ± 0.6 kcal/mol   reaction energy -3.1 ± 0.6 kcal/mol
3. C/N=C1/C(=C=O)C1C; Ea = 42.2 ± 0.6 kcal/mol   reaction energy -7.6 ± 0.6 kcal/mol
4. C=C/C(C=C=O)=N\C; Ea = 61.1 ± 0.6 kcal/mol   reaction energy -33.2 ± 0.6 kcal/mol


Start: O=C1NN2CN12.OC/N=C\[SiH3]
1. OC/[NH+]=C\[SiH3].[O-]C1=NN2CN12; Ea = 5.4 ± 0.8 kcal/mol   reaction energy 2.5 ± 0.8 kcal/mol
2. C=NCO[SiH3].OC1=NN2CN12; Ea = 34.2 ± 0.8 kcal/mol   reaction energy -7.8 ± 0.8 kcal/mol
3. OCN(C=[SiH2])C1(O)NN2CN21; Ea = 48.3 ± 0.9 kcal/mol   reaction energy 13.9 ± 0.8 kcal/mol


Start: CNC(=O)N(CO)O[SiH3]
1. C=O.CN/C(O)=N\O[SiH3]; Ea = 30.6 ± 0.6 kcal/mol   reaction energy 35.2 ± 0.6 kcal/mol
2. CNC(=O)N1CO[SiH2]O1.[H][H]; Ea = 42.1 ± 0.6 kcal/mol   reaction energy -6.5 ± 0.6 kcal/mol
3. CNC1(O)OCN1O[SiH3]; Ea = 50.3 ± 0.6 kcal/mol   reaction energy 31.9 ± 0.7 kcal/mol
4. CNC(=O)N(CO)[SiH2]O; Ea = 50.8 ± 0.7 kcal/mol   reaction energy -72.1 ± 0.6 kcal/mol
5. CN=C=O.OCNO[SiH3]; Ea = 53.6 ± 0.6 kcal/mol   reaction energy 22.7 ± 0.6 kcal/mol
6. C=O.CNC(=O)NO[SiH3]; Ea = 57.6 ± 0.6 kcal/mol   reaction energy 25.9 ± 0.6 kcal/mol
7. CNC(=O)/N=C\O.O[SiH3]; Ea = 61.7 ± 0.7 kcal/mol   reaction energy -37.6 ± 0.6 kcal/mol
8. CNC(=O)/N=C/O.O[SiH3]; Ea = 62.1 ± 0.7 kcal/mol   reaction energy -32.9 ± 0.6 kcal/mol


Start: NC[C@]1(O)CC[C@H]1O
1. NCC(=O)CC[CH-][OH2+]; Ea = 73.6 ± 0.6 kcal/mol   reaction energy 70.8 ± 0.6 kcal/mol
2. CCC(O)C(=O)CN; Ea = 76.2 ± 0.6 kcal/mol   reaction energy -12.1 ± 0.6 kcal/mol
3. CCC(O)(C=O)CN; Ea = 79.6 ± 0.6 kcal/mol   reaction energy -10.8 ± 0.6 kcal/mol


Start: C=C=C(F)C(C)=C=S
1. C=C1C(=S)C(C)=C1F; Ea = 17.3 ± 0.6 kcal/mol   reaction energy -21.7 ± 0.6 kcal/mol
2. C#C/C(F)=C(/C)C=S; Ea = 39.8 ± 0.6 kcal/mol   reaction energy -9.1 ± 0.6 kcal/mol
3. CC#CSCC#CF; Ea = 48.2 ± 0.6 kcal/mol   reaction energy 30.0 ± 0.6 kcal/mol
4. C=C/C(F)=C1\CC1=S; Ea = 49.5 ± 0.6 kcal/mol   reaction energy 3.5 ± 0.6 kcal/mol
5. CC(=C=S)C#CCF; Ea = 66.3 ± 0.6 kcal/mol   reaction energy -1.1 ± 0.6 kcal/mol


Start: C[C@]1(CCN)N[C@]1(N)Br
1. CC1(CCN)NC1=[NH2+].[Br-]; Ea = 22.4 ± 0.7 kcal/mol   reaction energy 12.7 ± 0.6 kcal/mol
2. CC(N)(CCN)C(=N)Br; Ea = 53.0 ± 2.1 kcal/mol   reaction energy -13.8 ± 0.6 kcal/mol
3. Br.CC1(CCN)N=C1N; Ea = 61.2 ± 0.6 kcal/mol   reaction energy 19.0 ± 0.7 kcal/mol
4. C=C[C@@]1(C)N[C@]1(N)Br.N; Ea = 68.1 ± 0.6 kcal/mol   reaction energy 17.4 ± 0.6 kcal/mol
5. C=N.CC1(C)NC1(N)Br; Ea = 106.5 ± 0.7 kcal/mol   reaction energy 22.6 ± 0.6 kcal/mol


Start: C[C@]1(Cl)C(=C=NO)C(=O)[C@@H]1O
1. C[C@@]1(Cl)C(O)=C([O-])[C@H]1C#[N+]O; Ea = 65.8 ± 0.9 kcal/mol   reaction energy 38.9 ± 2.1 kcal/mol
2. C[C@@H](Cl)[C@@H](O)C(=O)C#CN=O; Ea = 75.2 ± 2.1 kcal/mol   reaction energy 23.2 ± 0.8 kcal/mol


Start: CC(C#N)CP.CC1=C(CS)N1
1. CC(C#N)CP.CC1=NC1CS; Ea = 20.6 ± 0.8 kcal/mol   reaction energy -32.9 ± 0.8 kcal/mol


Start: CCC/C=C(\C)C(O)C=O
1. CCC/C=C(\C)C=O.[C-]#[O+].[H][H]; Ea = 64.1 ± 0.5 kcal/mol   reaction energy 21.1 ± 0.4 kcal/mol
2. CCCC[C@]1(C)O[C@H]1C=O; Ea = 70.0 ± 0.4 kcal/mol   reaction energy 9.3 ± 0.4 kcal/mol
3. CC#CCCC.O/C=C/O; Ea = 71.5 ± 0.4 kcal/mol   reaction energy 46.1 ± 0.4 kcal/mol
4. C=C1[C@@H](CCC)OC[C@H]1O; Ea = 78.1 ± 2.0 kcal/mol   reaction energy 3.6 ± 0.4 kcal/mol